Calculated barriers (electronic energies, gas phase; closed-shell steps only; machine-learned potential)

Start: C/C(O)=C1/CON1S
- C/C(O)=C(/C[O-])N=[SH+]: Ea = 0.80 ± 0.09 eV
- C/C(O)=C1/CO[SH]=N1: Ea = 1.05 ± 0.09 eV
- C/C(O)=C(/CO)N=S: Ea = 1.51 ± 0.02 eV


Start: C/C=C\SCCN
- C=CN.CCC=S: Ea = 1.99 ± 0.02 eV
- CCC1NCCS1: Ea = 2.68 ± 0.02 eV
- C=CS/C=C\C.N: Ea = 2.80 ± 0.02 eV
- C=CC=S.CCN: Ea = 2.99 ± 0.02 eV


Start: CC(=N)C(=O)CCNO
- CC(=N)C1(O)CCNO1: Ea = 1.75 ± 0.03 eV
- CC(=N)C(=O)CC=N.O: Ea = 2.69 ± 0.03 eV
- C=CNO.CC(N)=C=O: Ea = 3.07 ± 0.03 eV
- C=C(N)C(=O)CCNO: Ea = 3.11 ± 0.03 eV
- CC#N.O/C=C\CNO: Ea = 3.61 ± 0.03 eV